Substituent effects on [R]CCCl with methyl vinyl ether, computed (gas phase, no zero-point energy; relative to separate molecules; closed-shell steps only; lowest routes found; ±3 kJ/mol)

R = propargyl: C#CCCCCl.C=COC → C#CCCCCC(Cl)OC

barrier, kJ/mol
C=COC.CCCl → CCCC(Cl)OC: 201
C=COC.OB(O)CCCl → COC(Cl)CCCB(O)O: 266
C=COC.CCCCCl → CCCCCC(Cl)OC: 277
C#CCCCCl.C=COC → C#CCCCCC(Cl)OC: 287
C=COC.ClCCCCl → COC(Cl)CCCCCl: 293